Computed reactions and their energies (gas phase, electronic energies; products apart; closed-shell steps only; from a machine-learned potential, ±1.8 kJ/mol)

NC(CO)C[SiH3]
→ NC1CO[SiH2]C1.[H][H]: energy change -35 kJ/mol  (loss of hydrogen)
→ N.OC/C=C/[SiH3]: energy change 71 kJ/mol  (loss of ammonia)
→ CC(N)CO[SiH3]: energy change -92 kJ/mol
→ C=C(N)C[SiH3].O: energy change 27 kJ/mol  (loss of water)
→ C[SiH2][NH2+][CH-]CO: energy change 180 kJ/mol
→ NC(O)CC[SiH3]: energy change -19 kJ/mol
→ C[SiH3].N=CCO: energy change 66 kJ/mol
→ C=O.NCC[SiH3]: energy change 94 kJ/mol  (loss of formaldehyde)
CCCC(CO)c1ccco1
→ CCC[C@@H]1CO[C@@]12CC=CO2: energy change 75 kJ/mol
→ CCC/C(CO)=C1/C=CCO1: energy change 56 kJ/mol  ([1,5] hydrogen shift)
→ CCC.O=CCc1ccco1: energy change 55 kJ/mol
→ CCC[C@@H]1CO[C@H]2CC=C1O2: energy change 151 kJ/mol
→ C=O.CCCCc1ccco1: energy change 81 kJ/mol  (loss of formaldehyde)
CC[C@@]1(C)OC[C@@H](N)O1
→ CCC(C)(O)OCC=N: energy change 46 kJ/mol
→ C=C(CC)OCC(N)O: energy change 59 kJ/mol
→ CC(N)=O.CCC(C)=O: energy change -40 kJ/mol